Calculated reaction energies (gas phase, electronic energies; machine-learned potential, ±0.8 kcal/mol)

reaction, reaction energy (kcal/mol)
NC#C/C=C1/CC=C=C(Cl)C1>>NC=C=CC1=CC(Cl)=C=CC1  -2